Calculated reactions (gas phase, no zero-point energy; products apart)

NO[C:1]1([NH2:2])C(=O)N([SiH3])[S:3]1 → NO[C:1](C(=O)N([SiH3])[SH:3])=[NH:2] (rearrangement): broken C1-S3, N2-H4; formed S3-H4; activation energy 67 ± 3 kJ/mol, ΔE -18 ± 3 kJ/mol

NO[C:1]1(N)[S:2][N:3]([SiH3])[C:4]1=O → NO[C:1](N)=[S:2].O=[C:4]=[N:3][SiH3] (retro-[2+2] cycloaddition): broken C1-C4, S2-N3; activation energy 219 ± 3 kJ/mol, ΔE -112 ± 3 kJ/mol

N[O:1][C:2]1([NH2:3])SN([SiH3])C1=O → N[OH:1].O=C1N([SiH3])S[C:2]1=[NH:3] (fragmentation): broken O1-C2, N3-H4; formed O1-H4; activation energy 254 ± 3 kJ/mol, ΔE 69 ± 3 kJ/mol

N[C:3]1([O:2][NH2:1])SN([SiH3])C1=[O:4] → N[C:3]1=C([OH:4])N([SiH3])S1.[NH:1]=[O:2] (fragmentation): broken N1-H5, O2-C3; formed O4-H5; activation energy 255 ± 3 kJ/mol, ΔE 237 ± 3 kJ/mol


CC(C)(C)SC(=O)[S:1][NH:2][Br:3] → CC(C)(C)S/C([O-])=[S:1](#[NH+:2])\[Br:3] ([1,2] shift of a group): broken N2-Br3; formed S1-Br3; activation energy 120 ± 9 kJ/mol, ΔE 3 ± 3 kJ/mol

C[C:2](C)([CH3:1])[S:3]C(SNBr)=[O:4] → BrNSC(=[S:3])[OH:4].C[C:2](C)=[CH2:1] (fragmentation): broken C1-H5, C2-S3; formed O4-H5; activation energy 203 ± 3 kJ/mol, ΔE 124 ± 3 kJ/mol

C[C:1](C)(C)[S:2]C(SNBr)=[O:3] → C[C:1](C)(C)[O:3]C(SNBr)=[S:2] ([1,3] shift of a group): broken C1-S2; formed C1-O3; activation energy 229 ± 3 kJ/mol, ΔE 51 ± 3 kJ/mol